Calculated reactions and barriers (gas phase, no zero-point energy; relative to the pair in contact; products in contact; from a machine-learned potential, ±0.018 eV)

reactant: C[CH2:1][Br:2].C[O-:3]
product: C[CH2:1][O:3]C.[Br-:2]
bonds: broken C1-Br2; formed C1-O3
barrier: 0.06 eV
reaction energy: -2.15 eV

reactant: C[O-:4].[CH2:1]([Br:2])[CH3:3]
product: C[OH:4].[Br-:2].[CH2:1]=[CH2:3]
bonds: broken C1-Br2, C3-H5; formed H5-O4
barrier: 0.17 eV
reaction energy: -1.79 eV

reactant: Br[CH3:1].C[O-:2]
product: Br[CH2-:1].C[OH:2]
bonds: broken C1-H3; formed H3-O2
barrier: 0.20 eV
reaction energy: +0.17 eV

reactant: CP(C)[CH2:1]Br.C[O-:2]
product: CP(C)[CH-:1]Br.C[OH:2]
bonds: broken C1-H3; formed H3-O2
barrier: 0.15 eV
reaction energy: -0.01 eV

reactant: CP(CBr)[CH3:1].C[O-:2]
product: CP(CBr)[CH2-:1].C[OH:2]
bonds: broken C1-H3; formed H3-O2
barrier: 0.29 eV
reaction energy: +0.16 eV